Lowest calculated barriers found (gas phase, electronic energies; products apart; closed-shell steps only)

COCO/C=C/CCO
- C=CCOCOC.C=O: activation energy 2.36 ± 0.02 eV, ΔE = 0.96 ± 0.02 eV
- C=C/C=C/OCOC.O: activation energy 3.27 ± 0.02 eV, ΔE = 0.37 ± 0.02 eV
- COC.O=C=CCCO: activation energy 3.30 ± 0.02 eV, ΔE = 0.53 ± 0.02 eV
- C=O.CC(C=O)CCO: activation energy 3.49 ± 0.02 eV, ΔE = -0.20 ± 0.02 eV

---

CC(C)CO/C=C/[SiH3]
- C=C(C)C.O=CC[SiH3]: activation energy 2.24 ± 0.02 eV, ΔE = 0.36 ± 0.02 eV
- C=C[SiH3].CC(C)C=O: activation energy 4.09 ± 0.02 eV, ΔE = 0.55 ± 0.02 eV

---

C=COCC(C)(C)C
- C=COC(C)(C)CC: activation energy 3.79 ± 0.01 eV, ΔE = 0.02 ± 0.01 eV
- CC1CC(C)(C)CO1: activation energy 3.98 ± 0.02 eV, ΔE = -0.67 ± 0.01 eV
- C=C.CC(C)(C)C=O: activation energy 4.27 ± 0.02 eV, ΔE = 0.44 ± 0.01 eV
- C=CCC(C)(C)CO: activation energy 4.97 ± 0.01 eV, ΔE = -0.12 ± 0.01 eV

---

OCCCO/C=C/Oc1ccccc1
- C=O.CCO/C=C/Oc1ccccc1: activation energy 4.17 ± 0.02 eV, ΔE = 0.77 ± 0.02 eV

---

O=C(O)C/C=C\OCc1cccs1
- OC(O)=C/C=C\OCc1cccs1: activation energy 3.26 ± 0.04 eV, ΔE = 0.98 ± 0.04 eV
- C=CCC(=O)O.O=Cc1cccs1: activation energy 3.35 ± 0.10 eV, ΔE = 0.13 ± 0.04 eV
- O[C@@H]1C=C[C@@H](OCc2cccs2)O1: activation energy 3.57 ± 0.04 eV, ΔE = 0.66 ± 0.04 eV

---

FC(F)(F)O/C=C\OCS
- C=S.O=CCOC(F)(F)F: activation energy 1.67 ± 0.03 eV, ΔE = 0.39 ± 0.03 eV
- C=S.O/C=C\OC(F)(F)F: activation energy 2.00 ± 0.03 eV, ΔE = 0.61 ± 0.03 eV

---

C=COCP(C)C
- C=COP(=C)(C)C: activation energy 2.78 ± 0.02 eV, ΔE = -0.03 ± 0.02 eV
- CC1CP(C)CO1: activation energy 3.33 ± 0.09 eV, ΔE = -0.78 ± 0.02 eV
- C#C.CP(C)CO: activation energy 3.62 ± 0.02 eV, ΔE = 1.52 ± 0.02 eV
- C=C.CP(C)C=O: activation energy 4.26 ± 0.02 eV, ΔE = 0.48 ± 0.02 eV
- C=CCP(C)CO: activation energy 4.35 ± 0.02 eV, ΔE = -0.13 ± 0.02 eV

---

C=COCc1ccc(OC)cc1
- C=C1C=CC(OC)=CC1CC=O: activation energy 1.73 ± 0.02 eV, ΔE = 0.50 ± 0.02 eV
- COC1=C[C@@H]2C[C@H]3OCC2=C[C@@H]13: activation energy 3.02 ± 0.02 eV, ΔE = 2.61 ± 0.02 eV

---

C/C=C/OCCN
- C=CN.CCC=O: activation energy 2.15 ± 0.02 eV, ΔE = 0.06 ± 0.02 eV
- C=CO/C=C/C.N: activation energy 3.05 ± 0.02 eV, ΔE = 0.55 ± 0.02 eV
- CC1COCCN1: activation energy 3.32 ± 0.09 eV, ΔE = -0.62 ± 0.02 eV
- C/C=C/OC(C)N: activation energy 4.97 ± 0.02 eV, ΔE = -0.42 ± 0.02 eV

---

C=COCBr
- C=CBr.C=O: activation energy 2.96 ± 0.02 eV, ΔE = 0.65 ± 0.02 eV
- O=CCCBr: activation energy 3.29 ± 0.09 eV, ΔE = -0.77 ± 0.02 eV
- C=C.O=CBr: activation energy 3.44 ± 0.02 eV, ΔE = 0.19 ± 0.02 eV
- C#C.OCBr: activation energy 3.65 ± 0.02 eV, ΔE = 1.36 ± 0.02 eV
- Br.C=C1CO1: activation energy 3.93 ± 0.09 eV, ΔE = 1.34 ± 0.02 eV

---

NCCO/C=C\CC(=O)O
- C=CN.O=CCCC(=O)O: activation energy 2.32 ± 0.03 eV, ΔE = 0.13 ± 0.03 eV
- NCCOC1CCC(=O)O1: activation energy 2.52 ± 0.03 eV, ΔE = -0.47 ± 0.03 eV
- C/C=C\OCCN.O=C=O: activation energy 3.36 ± 0.03 eV, ΔE = -0.15 ± 0.03 eV
- NCCO/C=C\C=C=O.O: activation energy 3.63 ± 0.03 eV, ΔE = 1.55 ± 0.03 eV

---

CCO/C=C/C(C)C
- C=C.CC(C)CC=O: activation energy 2.21 ± 0.02 eV, ΔE = 0.46 ± 0.01 eV
- C=C.CC(C)/C=C/O: activation energy 3.12 ± 0.01 eV, ΔE = 0.85 ± 0.01 eV